Calculated relative energies of isomers, kcal/mol (electronic energies, gas phase; best shapes found; machine-learned potential, ±0.6 kcal/mol)

N#CCC1CSCS1  0.0
N#C/C=C/CSCS  20.5
C=C(CC#N)SCS  20.6
N#CC/C=C/SCS  21.4
N=C=CC1CSCS1  27.2
[C]1C[C@@H]2SCS[C@@H]2N1  37.6

NC(Cl)(CF)OC(=O)NS  0.0
N[C@@]1(Cl)CO[C@@](F)(NS)O1  7.5
N=C(Cl)COC(O)(F)NS  11.7
NC(O)(Cl)CO/C(F)=N/S  17.8